Loss of ethylene, calculated reaction energy (gas phase, electronic energies; products apart; closed-shell steps only; machine-learned potential)

(reaction energy; eV)
C=C1[C@@H](F)[C@@H]1CC | C=C.CC1=CC1F | 1.22 ± 0.02
CC[C@@H](N)C[C@@](C)(Cl)Br | C=C.CC(Cl)(Br)C[CH-][NH3+] | 3.78 ± 0.03
CCC1COCC1=O | C=C.OC1=CCOC1 | 1.71 ± 0.01
CCSC#CC(=O)CCO | C=C.O=C(C=C=S)CCO | 0.58 ± 0.03
CCNC(=C=O)C(C)(C)F | C=C.CC(C)(F)C(=N)C=O | 0.46 ± 0.03
CCN1C=CCNC1S | C=C.SC1NC=CCN1 | 0.94 ± 0.03
CCC(N)(Cl)C#CO | C=C.NC(Cl)=C=CO | 0.86 ± 0.03
CCC(F)/C=C/O | C=C.OC/C=C\F | 1.48 ± 0.02
C=C(C[SiH3])OCC | C=C.C=C(O)C[SiH3] | 0.82 ± 0.02
C=C(C[SiH3])OCC | C=C.CC(=O)C[SiH3] | 0.29 ± 0.02
CCB1OC(=C=O)C2=C1C2 | C=C.O=C=C1OBC2=C1C2 | 1.53 ± 0.03
BCC(CC)C(O)=C=C | BC/C=C(/O)C=C.C=C | 0.55 ± 0.03